Lowest calculated barriers found (gas phase, electronic energies; reactants and products apart; closed-shell steps only)

Start: CCC(N)=C=CCN

| product | barrier (kJ/mol) | reaction energy (kJ/mol) |
|---|---|---|
| CCC(N)=C=[C-]C[NH3+] | 274 ± 2 | 264 ± 2 |

---

Start: CC1=NS[SiH2]C(=O)C1=O

| product | barrier (kJ/mol) | reaction energy (kJ/mol) |
|---|---|---|
| CC1=NS[SiH2]C1=O.[C-]#[O+] | 173 ± 3 | -42 ± 3 |
| Cc1[nH][s+][siH]c(=O)c1[O-] | 227 ± 3 | 98 ± 9 |
| CC1=C([O-])C2(O)[SiH]=S2#[N+]1 | 239 ± 3 | 70 ± 3 |
| C=C=NS[SiH2]C(O)=C=O | 245 ± 3 | 125 ± 3 |
| C=C1NS[SiH2]C(=O)C1=O | 267 ± 3 | 12 ± 3 |

---

Start: CC#CC(=O)Br.SC1CCSC1

| product | barrier (kJ/mol) | reaction energy (kJ/mol) |
|---|---|---|
| C[C@@H](S[C@@H]1CCSC1)C(Br)=C=O | 215 ± 9 | -87 ± 4 |
| C[C@@H](C(Br)=C=O)[C@H]1C[C@H](S)CS1 | 216 ± 9 | -100 ± 4 |

---

Start: C[C@@H]1[C@@H](C#N)CC[C@@]1(C)F

| product | barrier (kJ/mol) | reaction energy (kJ/mol) |
|---|---|---|
| C=C1CC[C@H](C#N)[C@H]1C.F | 239 ± 3 | 69 ± 3 |
| CC1=CC[C@H](C#N)[C@H]1C.F | 251 ± 3 | 55 ± 3 |
| C=CC(C)(F)CCC=C=N | 329 ± 3 | 195 ± 3 |
| C[C@H]1[C@H](C)[C@@H](C#N)C[C@H]1F | 340 ± 3 | 8 ± 3 |
| C[C@@]1(F)CC[C@@H]2[C]NC[C@H]21 | 402 ± 3 | 212 ± 3 |
| C#N.C[C@@H]1C=CC[C@@]1(C)F | 415 ± 3 | 123 ± 3 |
| C[C@]12C(=N)[C@H]1CC[C@@]2(C)F | 465 ± 3 | 149 ± 3 |